Loss of hydrogen, calculated (gas phase, electronic energies; products apart; closed-shell steps only; ±0.5 kcal/mol)

(barrier, reaction energy; kcal/mol)
[BH3-]/[O+]=C(/F)CSC>>C[S+]1[BH2-]OC(F)=C1.[H][H]  33.6  -3.9
C[SiH2]CC1CSNO1>>C[Si@H]1C[C@H]2CSN1O2.[H][H]  52.0  2.2
OCCCNPS>>OCCCNP=S.[H][H]  55.0  10.1
C/C(=C(\N)C(C)C)N(C)C>>C=C(C(=N)C(C)C)N(C)C.[H][H]  64.7  26.2
C/N=C(\C)C[SiH3]>>C=NC(=C)C[SiH3].[H][H]  67.8  38.3
CN/C(O)=C\O>>C/N=C(\O)C=O.[H][H]  68.5  9.7
CCCC(N)[SiH2]O>>CCC[C@H]1N[Si@H]1O.[H][H]  73.4  31.0
CB(C)/C=C/O>>CB(C)C=C=O.[H][H]  87.2  17.2
OCCCNPS>>O=CCCNPS.[H][H]  92.1  24.0
CC(C)(C)SCP>>CC(C)(C)SC=P.[H][H]  95.1  31.5
CNCC(C)(C)NC>>CN1CNC(C)(C)C1.[H][H]  100.8  18.8
CCC(N)CF>>CCC(=N)CF.[H][H]  104.7  30.5